Isomers by computed energy, kcal/mol (gas phase, electronic energies; best shapes found; from a machine-learned potential, ±0.6 kcal/mol)

C=CC[SiH2]OCC < C=C(C[SiH3])OCC < CC/[O+]=C(\C)C[SiH2-]
0.0, 31.0, 61.8

N[C@@H]1CNC[C@@H]1O < CNCC(N)C=O < NCCNCC=O
0.0, 7.1, 9.6

CCSC1=CC(=O)CCO1 < CCS/C=C1/OCCC1=O < CCSC#CC(=O)CCO
0.0, 10.0, 32.4

CC1=CCC(=O)C(C)=N1 < CO[C]C1=NC(C)=CC1 < COC1=C=NC(C)=CC1 < COC1=CCC(C)=N[C]1 < COC1=C2N=C(C)C2C1 < COC1CC#CN=C1C
0.0, 66.6, 67.2, 74.1, 89.4, 92.7

N=C1CCCC1Br < C=CCC(=N)CBr < N=C(CBr)C1CC1 < N/C(=C/Br)C1CC1 < NC(CBr)=C1CC1
0.0, 18.0, 22.7, 27.7, 34.3

CC(=O)NC#CCN < C/C(O)=N\C#CCN < C=C(O)N=C=CCN
0.0, 6.5, 12.0